Loss of acetone, calculated (gas phase, electronic energies; closed-shell steps only; from a machine-learned potential, ±0.03 eV)

(barrier; eV)
C=C([SiH3])C(=C)C(C)(C)O | C=CC(=C)[SiH3].CC(C)=O | 3.97
CC(C)OC(C)(C)C#N | CC(C)=C=N.CC(C)=O | 2.57
C=C([SiH3])C(=C)C(C)(C)O | C=C=C(C)[SiH3].CC(C)=O | 2.47
C=C=C(CN)OC(C)C | CC#CCN.CC(C)=O | 2.16
C=C(C)O/C(C)=N\O | C=C=NO.CC(C)=O | 2.84
C=C(C)OC(C)N(C)C(=N)F | C=CN(C)C(=N)F.CC(C)=O | 2.05